[R]CC(=O)[O-] (dissociation): calculated barriers for 8 substituents R (electronic energies, gas phase; products in contact; closed-shell steps only; lowest routes found; from a machine-learned potential)

R = nitro: O=C([O-])C[N+](=O)[O-] → C=[N+]([O-])[O-].O=C=O

| R | barrier (kJ/mol) | reaction energy (kJ/mol) |
|---|---|---|
| nitro | 73 ± 2 | 53 ± 2 |
| 4-cyanophenyl | 75 ± 4 | 67 ± 4 |
| acetyl | 85 ± 1 | 73 ± 1 |
| 4-(trifluoromethyl)phenyl | 88 ± 4 | 84 ± 4 |
| 4-pyridyl | 90 ± 3 | 88 ± 3 |
| methylsulfonyl | 106 ± 3 | 100 ± 3 |
| tert-butyl | 291 ± 9 | 289 ± 9 |
| fluoro | 313 ± 8 | 310 ± 9 |